Loss of isocyanic acid, calculated (gas phase, no zero-point energy; products apart; closed-shell steps only; from a machine-learned potential, ±3 kJ/mol)

(barrier, reaction energy; kJ/mol)
CC(O)CSC(=N)O>>CC(O)CS.N=C=O  131  +7
NC(=O)C1CC(=O)OC1=O>>N=C=O.O=C1CC=C(O)O1  208  +164
NC(=O)C1CC(=O)OC1=O>>N=C=O.O=C1CCC(=O)O1  363  +74
C[C@]1(F)CCO[C@H]1CC(N)=O>>C[C@@H]1OCC[C@]1(C)F.N=C=O  366  +73